Calculated relative energies of isomers, kcal/mol (gas phase, no zero-point energy; best shapes found; from a machine-learned potential, ±0.6 kcal/mol)

| isomer | energy |
|---|---|
| CC(C)(Br)C(=O)O | 0.0 |
| COC(=O)C(C)Br | 12.1 |
| CO/C(O)=C(\C)Br | 36.9 |

---

| isomer | energy |
|---|---|
| C/C=C\C=N/CC(C)=O | 0.0 |
| C=C[C@H]1C=NC[C@H](C)O1 | 4.3 |
| C[C@H]1C=N[C@@H]2CC[C@@H]2O1 | 5.4 |
| C=CC(O)/C=N\C=C\C | 17.1 |
| C=CC/N=C\C(O)C=C | 23.5 |
| C=COC(C=C)CN=C | 28.6 |